Loss of methanethiol, calculated barrier and reaction energy (gas phase, no zero-point energy; products apart, ions in contact; closed-shell steps only; machine-learned potential)

barrier, reaction energy in kJ/mol
CSC1(C)NCC12CC2 → CC1=NCC12CC2.CS: 189 ± 3, 71 ± 3
C=NC(=O)C(N)(CC)SC → C=NC(=O)C(=N)CC.CS: 215 ± 9, 91 ± 3
CSC1(C)CCC(=O)C1 → C=C1CCC(=O)C1.CS: 285 ± 3, 105 ± 3
C[C@@H](COCS)[C@H](N)Cl → CS.C[C@@H](C=O)[C@H](N)Cl: 316 ± 3, 20 ± 3
CSC1(C)CCC(=O)C1 → CC1=CC(=O)CC1.CS: 362 ± 3, 65 ± 3
C[N+](C)=CC(S)C(C)(C)C → CC(C)=CC=[N+](C)C.CS: 410 ± 9, 25 ± 3